Calculated reaction path (gas phase, no zero-point energy; ±0.6 kcal/mol)

N#CCC(=N)N=C=O → N#CCC#N.N#CO

Start (Å)
O -0.81 -3.51 0.74
C -0.73 -2.37 0.58
N -0.76 -1.16 0.46
C 0.17 -0.23 -0.03
C -0.39 1.17 0.05
C 0.52 2.19 -0.45
N 1.20 3.05 -0.83
N 1.33 -0.46 -0.48
H -1.32 1.20 -0.52
H -0.65 1.38 1.08
H 1.56 -1.45 -0.47

Saddle point (Å), 41.0 kcal/mol above the start
O -0.04 -2.94 0.36
C -0.88 -2.09 0.62
N -1.49 -1.09 0.75
C 0.34 -0.14 -0.11
C -0.25 1.20 -0.02
C 0.67 2.23 -0.51
N 1.39 3.05 -0.90
N 1.17 -0.94 -0.36
H -1.18 1.20 -0.58
H -0.51 1.38 1.02
H 0.91 -2.04 -0.13

Product (Å), +20.1 kcal/mol from the start
O -0.30 -2.99 0.48
C -1.11 -2.02 0.70
N -1.84 -1.14 0.91
C 0.79 0.03 -0.32
C -0.02 1.24 -0.12
C 0.69 2.44 -0.55
N 1.23 3.41 -0.88
N 1.38 -0.95 -0.45
H -0.95 1.12 -0.67
H -0.28 1.30 0.94
H 0.52 -2.61 0.09

Changing bonds at start, saddle and product (Å; atoms numbered as listed): N3-C4 1.41, 2.24, 3.12; N8-H11 1.02, 1.15, 1.94; O1-H11 3.37, 1.40, 0.98